Calculated reactions, lowest barriers found (electronic energies, gas phase; products apart; from a machine-learned potential)

# NO[C@H]1NO[C@@]1(O)C#CCl
* NOC(NO)C(=O)C#CCl, barrier 39.6 ± 0.7 kcal/mol; ΔE = -12.0 ± 0.7 kcal/mol
* N=CON.O=C(O)C#CCl, barrier 42.2 ± 2.1 kcal/mol; ΔE = -53.7 ± 0.7 kcal/mol
* NO.OC1(C#CCl)C=NO1, barrier 62.6 ± 0.7 kcal/mol; ΔE = 15.0 ± 0.7 kcal/mol
* NOC1=C(C#CCl)ON1.O, barrier 74.8 ± 0.7 kcal/mol; ΔE = 21.8 ± 0.7 kcal/mol